Isomers by computed energy, kJ/mol (electronic energies, gas phase; best shapes found; ±2 kJ/mol)

CSC(N)O/C=N/O < CSC1NN(O)CO1 < CSC(N)OCN=O
0, 81, 84